Isomers by computed energy, kcal/mol (electronic energies, gas phase; best shapes found; ±0.5 kcal/mol)

C[C@H]1C=C(C#N)[C@H](C)C1  0.0
C/C=C(/C#N)[C@H]1C[C@H]1C  24.1
C[C@@H]1C[C@H]2C[C@H]2C1=C=N  35.9
C=CCC(C)C=C=C=N  60.5

CN=C=C[SiH3]  0.0
C#CCN[SiH3]  4.0
C=C(N)C=[SiH2]  9.7
[SiH3]/C=C1/CN1  18.2
[SiH3][C@H]1[C@@H]2CN12  28.4

C=C(Cl)C1(N)CCSN1  0.0
C=C(Cl)C(N)(N)CC=S  7.3
C=C(Cl)C(=N)CCSN  8.0
C[C@]1(Cl)N[C@@]12CCSN2  9.5

OCP1OCCS1  0.0
O=CCSCPO  12.9
OCP1SCC1O  20.7
O=CCSPCO  22.5
O/C=C/SPCO  28.5

CC(Cl)C(=O)CN  0.0
C/C(Cl)=C(\O)CN  6.6
C[C@H](Cl)[C@@]1(O)CN1  18.2

P=C1C=CCC1  0.0
PC1=CC=CC1  1.2
PC1=CCC=C1  2.7